Retro-[2+2] cycloaddition, calculated (gas phase, electronic energies; products apart; closed-shell steps only)

(barrier, reaction energy; kcal/mol)
CN1C(=O)OC1Br | CN=C=O.O=CBr | 33 ± 1 | 6 ± 1
CO[C@@H](C)[C@H]1OCS1 | C=S.COC(C)C=O | 37 ± 1 | 10 ± 1
CNO[C@@]12CN1O[C@@H]2N | CNOC1=NC1.NC=O | 40 ± 2 | -30 ± 1
C#C[C@@]1(CC)ON[C@H]1C | C#CC(=O)CC.CC=N | 40 ± 2 | -33 ± 1
CSC(=C=C1CCO1)C(C)C | C=C=C=C(SC)C(C)C.C=O | 53 ± 2 | 18 ± 1
C=C1CS[C@@]12CS[C@@H]2O | C=C1CSC1=C.OC=S | 59 ± 1 | 15 ± 1
CCN1CCC1(C)C | C=C(C)C.C=NCC | 62 ± 2 | 15 ± 1
C=C=C[C@@]1(F)OC(Cl)(Cl)[C@H]1C | C=C=CC(=O)F.CC=C(Cl)Cl | 62 ± 1 | 0 ± 1
CC(F)C1CPC1 | C=CC(C)F.C=P | 63 ± 2 | 33 ± 1
CC1=N[C@@](C)(O)[C@@H]1CO | C/C(O)=C\CO.CC#N | 66 ± 1 | 1 ± 1